[1,3] hydrogen shift, calculated barrier and reaction energy (electronic energies, gas phase; closed-shell steps only; from a machine-learned potential, ±0.7 kcal/mol)

(barrier, reaction energy; kcal/mol)
- C=C(S)SNC → C=C([S-])[SH+]NC: 38, 29
- CC1C(=O)NCN1C → CC1C(O)=NCN1C: 53, 11
- C=C=C1C=C(CS)C1C → C=CC1=C(C)C(CS)=C1: 78, 14
- C[BH-](C)N(C#[O+])CCC#N → CB(C)N(C=O)CCC#N: 7, -44
- C=C(O)N=C=C=C(CN)CN → CC(=O)N=C=C=C(CN)CN: 61, -11
- N/C(O)=C/C(N)=N\CO → NC(/C=C(/[NH3+])[O-])=N/CO: 38, 17
- CCN1C/C(=N\C)CC1N → CCN1CC(NC)=CC1N: 73, 3
- COC=C=C(O)Br → CO/C=C/C(=O)Br: 39, -39
- C=C(S)OC(=O)C(F)NC → C=C(S)O/C(O)=C(\F)NC: 79, 25
- C=C[C@@H](O)[C@H]1C=CN(C)C1=O → C=CC(O)c1ccn(C)c1O: 77, 9
- C/C=C\SC(C)(S)N(C)C → C/C=C\SC(C)([S-])[NH+](C)C: 27, 15
- C[C@@]12C[C@@H]1C(=N)O[SiH2]2 → CC12CC1=C(N)O[SiH2]2: 73, 37
- CO[C@@H](N)[C@H](C)N → CO[C-](N)C(C)[NH3+]: 71, 68
- C=C(S)[C@@H](CCS)[C@H](C)O → CC(=S)[C@@H](CCS)[C@H](C)O: 55, -5
- C[C@@]12O[C@]1(F)[C@]2(C)C(O)=S → C[C@@]12O[C@]1(F)[C@]2(C)C(=O)S: 31, -1